Calculated reactions, lowest barriers found (gas phase, no zero-point energy; reactants and products apart; machine-learned potential)

COC(Br)SC.COC1=C2SC12
→ CO/C(C=S)=C/COC(Br)SC: barrier 27.4 ± 0.8 kcal/mol; reaction energy -78.2 ± 0.8 kcal/mol

---

CC(=O)C1=CC(C)=CC1F
→ CC(=O)C1=C(F)CC(C)=C1: barrier 33.1 ± 0.7 kcal/mol; reaction energy -4.1 ± 0.7 kcal/mol  ([1,5] hydrogen shift)
→ CC(=O)C1C=C(C)C=C1F: barrier 34.7 ± 0.7 kcal/mol; reaction energy 0.6 ± 0.7 kcal/mol  ([1,5] hydrogen shift)
→ CC(=O)C1(F)C=CC(C)=C1: barrier 50.2 ± 0.7 kcal/mol; reaction energy 4.3 ± 0.7 kcal/mol  ([1,5] shift of a group)
→ CC(=O)C1=CC(F)C(C)=C1: barrier 51.7 ± 0.7 kcal/mol; reaction energy -0.2 ± 0.7 kcal/mol  ([1,5] shift of a group)
→ CC1=C[C@@]2(CC2=O)[C@@H](F)C1: barrier 76.1 ± 0.7 kcal/mol; reaction energy 24.6 ± 0.7 kcal/mol

---

C=C1C2C(=O)N12.NC1(O)CN=N1
→ C=C1[C@@H]2N1[C@]2(O)N[C@]1(O)CN=N1: barrier 34.1 ± 0.9 kcal/mol; reaction energy -10.6 ± 0.8 kcal/mol  (addition)
→ C[C@@]1(O[C@]2(N)CN=N2)[C@@H]2C(=O)N21: barrier 44.4 ± 0.9 kcal/mol; reaction energy -27.7 ± 0.8 kcal/mol  (addition)

---

C/N=N\C(F)=S
→ C=N/N=C(/F)S: barrier 24.6 ± 0.5 kcal/mol; reaction energy -15.2 ± 0.4 kcal/mol  ([1,5] hydrogen shift)
→ C=[N+]=[N-].FC=S: barrier 45.0 ± 0.5 kcal/mol; reaction energy 11.6 ± 0.4 kcal/mol
→ CC(F)=S.N#N: barrier 50.0 ± 2.1 kcal/mol; reaction energy -66.6 ± 0.5 kcal/mol  (loss of nitrogen)